Calculated relative energies of isomers, kcal/mol (electronic energies, gas phase; best shapes found; ±0.6 kcal/mol)

CC/C(N)=N/C(F)=S  0.0
CCC(=N)/N=C(/F)S  12.6
NC1(/N=C(/F)S)CC1  33.8

O=CC1=CC(F)C(=O)C1  0.0
C=C/C(F)=C\C(=O)C=O  14.4
C=C1OC(C=O)=CC1F  16.8
C=C=C(F)CC(=O)C=O  37.0
C=C1[C@H](C(=O)C=O)[C@@H]1F  43.4

C=NO[C@H](C)C[C@@](N)(Br)C=O  0.0
C[C@H]1C[C@@](N)(C=O)N(CBr)O1  1.9
CC1CC(N)=CON(CBr)O1  37.1

CC1CCOP(=O)(O)O1  0.0
CCC1COP(=O)(O)O1  4.3
C=CC(C)OP(=O)(O)O  10.7
C/C=C\COP(=O)(O)O  12.7
C/C=C\C[OH+]P(=O)([O-])O  39.6

CC1(N)C=CNC1=N  0.0
C=C1N=C(N)C1(C)N  18.3
C#CC(C)(N)C(=N)N  26.7
CC12[NH2+][C-]1CN=C2N  60.2

CC[C@H]1C(=O)CO[C@H](N)[C@H]1C  0.0
CCC(C(=O)CO)/C(C)=C/N  8.3
CCC(CC)C(=O)COC=N  9.4
CC[C@@H](C(=O)CO)[C@H](C)C=N  11.0

C=CC(C)OS(C)(=O)=O  0.0
C/C=C/COS(C)(=O)=O  0.6
C=S1(=O)OCCC(C)O1  35.7
C=S1(=O)OCC(CC)O1  38.2
C=S(=O)(O)OC/C=C/C  49.2
C/C=C/C1OS1(C)(=O)O  63.4

COC(=O)C/C=C1/CC=NN1  0.0
COC(=O)C[C@H]1N=N[C@@H]2C[C@H]12  11.4
COC(=O)C[C@H]1[C@@H]2CC=NN21  14.5
COC(=O)C/C=C/CC=[N+]=[N-]  20.2

CC(=C=CN=O)N=C=S  0.0
CC1=C=C(N=O)SC=N1  13.8
C/C(C#CN=O)=N/C=S  27.6
CC1(C#CN=O)N=CS1  31.3

C[C@H]1CCO[C@H](N)O1  0.0
CC(O)CCOC=N  2.7
CC(CCO)OC=N  3.0
C=C[C@H](C)O[C@@H](N)O  12.0
C/C=C/COC(N)O  12.2